[R]c1ccccc1 with hydrogen bromide (addition): calculated barriers against R (gas phase, no zero-point energy; relative to separate molecules; lowest routes found; from a machine-learned potential, ±3 kJ/mol)

R = oxiranyl: Br.c1ccc(C2CO2)cc1 → Br[C@H]1CC=CC=C1[C@@H]1CO1

barrier, reaction energy (kJ/mol)
carboxymethyl: 173, +41
tert-butyl: 164, +48
chloro: 190, +52
4-aminophenyl: 175, +49
oxiranyl: 171, +49
silyl: 176, +47
dihydroxyboryl: 172, +46
isopropyl: 171, +46